Lowest calculated barriers found (gas phase, electronic energies; reactants and products apart; closed-shell steps only; machine-learned potential, ±0.5 kcal/mol)

Reactions of C#N.CC(=O)OO
- C=C(OO)OC=N: ΔE = 20.7 kcal/mol, Ea = 50.0 kcal/mol  (addition)
- CC(=O)OOC=N: ΔE = -7.2 kcal/mol, Ea = 51.3 kcal/mol  (addition)
- CC(=O)/N=C\OO: ΔE = -1.1 kcal/mol, Ea = 54.4 kcal/mol
- CC(O)(C#N)OO: ΔE = 0.3 kcal/mol, Ea = 57.7 kcal/mol  (addition)


Reactions of CSCC(=O)OO.NO
- CSCC(=O)O.[O-][NH2+]O: ΔE = -19.1 kcal/mol, Ea = 17.2 kcal/mol
- CSCC(=O)NO.OO: ΔE = 0.8 kcal/mol, Ea = 37.0 kcal/mol
- CSCC(O)(NO)OO: ΔE = -2.1 kcal/mol, Ea = 39.2 kcal/mol  (addition)